Calculated reaction energies (gas phase, electronic energies; reactants and products apart; closed-shell steps only; machine-learned potential, ±0.6 kcal/mol)

Reactant: C[C@H](N)[C@@H](O)[C@H](C)O
Product: C=C[C@@H](O)[C@H](C)O.N
Reaction energy: 20 kcal/mol

Reactant: C[C@H](N)[C@@H](O)[C@H](C)O
Product: C=C[C@H](O)[C@H](C)N.O
Reaction energy: 16 kcal/mol

Reactant: C[C@H](N)[C@@H](O)[C@H](C)O
Product: C/C(N)=C\C(C)O.O
Reaction energy: 11 kcal/mol


Reactant: C[C@H]1[C@H](N)[C@H]1F
Product: C/C=C\C(N)F
Reaction energy: -15 kcal/mol

Reactant: C[C@H]1[C@H](N)[C@H]1F
Product: CC(C=N)CF
Reaction energy: -14 kcal/mol

Reactant: C[C@H]1[C@H](N)[C@H]1F
Product: C=CC(F)CN
Reaction energy: -8 kcal/mol

Reactant: C[C@H]1[C@H](N)[C@H]1F
Product: CC1C=C1N.F
Reaction energy: 30 kcal/mol

Reactant: C[C@H]1[C@H](N)[C@H]1F
Product: C[C@@]1(F)C[C@H]1N
Reaction energy: -4 kcal/mol


Reactant: C=C=C(/C=C/C)NC
Product: C#C/C(=C\CC)NC
Reaction energy: 1 kcal/mol

Reactant: C=C=C(/C=C/C)NC
Product: C=CC1C(C)=C1NC
Reaction energy: 16 kcal/mol

Reactant: C=C=C(/C=C/C)NC
Product: C=C[C-](/C=C/C)[NH+]=C
Reaction energy: 7 kcal/mol

Reactant: C=C=C(/C=C/C)NC
Product: C#C/C(=C/CC)NC
Reaction energy: 3 kcal/mol

Reactant: C=C=C(/C=C/C)NC
Product: CNC1=CCC(C)=C1
Reaction energy: -34 kcal/mol


Reactant: NCCC(Cl)CCNO
Product: Cl.NCC/C=C/CNO
Reaction energy: 21 kcal/mol

Reactant: NCCC(Cl)CCNO
Product: Cl.NC/C=C/CCNO
Reaction energy: 20 kcal/mol

Reactant: NCCC(Cl)CCNO
Product: N=CCC(Cl)CCN.O
Reaction energy: -26 kcal/mol

Reactant: NCCC(Cl)CCNO
Product: C=CC(Cl)CCNO.N
Reaction energy: 15 kcal/mol

Reactant: NCCC(Cl)CCNO
Product: C=CC(Cl)CCN.NO
Reaction energy: 23 kcal/mol


Reactant: C=C1NC1C=O.S=CC1CC1
Product: O=CC1N=C1CSCC1CC1
Reaction energy: -26 kcal/mol

Reactant: C=C1NC1C=O.S=CC1CC1
Product: O=C[C@H]1N[C@H]1CSC=C1CC1
Reaction energy: -19 kcal/mol


Reactant: O=C=C/C=C/c1ccc(F)cc1
Product: FC1=C[C@H]2OC3=C[C@H]3C=C2C=C1
Reaction energy: 75 kcal/mol